Lowest calculated barriers found (gas phase, electronic energies; reactants and products apart; closed-shell steps only; machine-learned potential, ±0.02 eV)

**BO.C=C=CCC=C**
- C=CCCC(=C)BO: ΔE -2.07 eV; activation energy 0.71 eV  (addition)
- C=C(BO)[C@@H]1C[C@@H]1C: ΔE -1.88 eV; activation energy 1.45 eV
- C=C[C@@H]1C[C@@H]1CBO: ΔE -1.69 eV; activation energy 1.45 eV
- BOCCCC=C=C: ΔE -0.64 eV; activation energy 2.43 eV  (addition)
**BO.C=C=CC(F)(F)F**
- C=CC(BO)C(F)(F)F: ΔE -2.04 eV; activation energy 0.77 eV  (addition)
- C/C(BO)=C/C(F)(F)F: ΔE -2.07 eV; activation energy 0.89 eV  (addition)
- OBC=C=CC(F)(F)F.[H][H]: ΔE -0.18 eV; activation energy 1.78 eV
- BO/C(C)=C/C(F)(F)F: ΔE -1.24 eV; activation energy 2.79 eV  (addition)
**BO.C=C=CC#CC**
- C=C=C/C(BO)=C\C: ΔE -2.17 eV; activation energy 0.61 eV  (addition)
- C=CC=C=C(C)BO: ΔE -2.22 eV; activation energy 1.47 eV  (addition)
- C=C(BO)C=C=CC: ΔE -2.16 eV; activation energy 1.59 eV  (addition)
- BOC/C=C/C#CC: ΔE -1.12 eV; activation energy 2.46 eV  (addition)
**BO.C=C=C[SiH3]**
- C=CC([SiH3])BO: ΔE -1.86 eV; activation energy 0.57 eV  (addition)
- OBC/C=C\[SiH3]: ΔE -1.85 eV; activation energy 0.69 eV  (addition)
- B=O.C=CC[SiH3]: ΔE -1.28 eV; activation energy 1.27 eV
- BO/C(C)=C/[SiH3]: ΔE -1.18 eV; activation energy 2.14 eV  (addition)
- BOC(=C)C[SiH3]: ΔE -1.08 eV; activation energy 2.17 eV  (addition)
**BO.C=C=CCl**
- OBC/C=C/Cl: ΔE -2.08 eV; activation energy 0.63 eV  (addition)
- C=CC(Cl)BO: ΔE -2.05 eV; activation energy 0.76 eV  (addition)
- B=O.C/C=C\Cl: ΔE -1.63 eV; activation energy 1.26 eV
- C=C=C(Cl)BO.[H][H]: ΔE -0.21 eV; activation energy 1.66 eV
- BO/C(C)=C/Cl: ΔE -1.31 eV; activation energy 2.27 eV  (addition)
**BO.C=C=CC(F)F**
- C=CC(BO)C(F)F: ΔE -1.98 eV; activation energy 0.68 eV  (addition)
- OBC/C=C\C(F)F: ΔE -1.98 eV; activation energy 0.70 eV  (addition)
- C/C(BO)=C\C(F)F: ΔE -2.10 eV; activation energy 0.81 eV  (addition)
- BC/C(O)=C\C(F)F: ΔE 0.10 eV; activation energy 1.52 eV
- OBC=C=CC(F)F.[H][H]: ΔE -0.18 eV; activation energy 1.69 eV
**BO.C=C=CBr**
- C/C(BO)=C/Br: ΔE -2.19 eV; activation energy 0.69 eV  (addition)
- C=CC(Br)BO: ΔE -2.15 eV; activation energy 0.71 eV  (addition)
- C=C(BO)CBr: ΔE -2.24 eV; activation energy 0.85 eV  (addition)
- C=C=C(Br)BO.[H][H]: ΔE -0.33 eV; activation energy 1.64 eV
- OBC=C=CBr.[H][H]: ΔE -0.15 eV; activation energy 1.68 eV
**C=C=CCC#N.NO**
- C/C(=C/CC#N)ON: ΔE -1.43 eV; activation energy 1.99 eV  (addition)